Calculated reaction path (gas phase, no zero-point energy; ±0.6 kcal/mol)

C#CCCC(=O)OC.CC#[O+] → C#CCCC#[O+].COC(C)=O (substitution at oxygen)

Reactant (Å):
C -0.131 -0.739 -0.986
C -0.084 0.758 -0.900
O -0.111 1.520 -1.816
O -0.009 1.206 0.408
C -0.016 2.652 0.478
C -0.281 -1.225 -2.425
C -0.334 -2.683 -2.463
C -0.376 -3.887 -2.457
H -0.966 -1.099 -0.384
H 0.783 -1.146 -0.551
H 0.873 3.055 0.000
H -0.899 3.043 -0.017
H -0.035 2.913 1.530
H 0.551 -0.863 -3.026
H -1.187 -0.806 -2.862
H -0.416 -4.948 -2.485
C 0.618 0.847 3.265
C 0.287 -0.315 2.488
O 0.051 -1.296 2.016
H 1.415 1.382 2.750
H 0.936 0.494 4.247
H -0.279 1.461 3.338

Transition state (Å), 3 kcal/mol above it:
C -0.138 -0.899 -0.914
C -0.077 0.588 -0.836
O -0.104 1.380 -1.704
O 0.021 1.131 0.538
C 0.014 2.598 0.527
C -0.303 -1.353 -2.366
C -0.363 -2.810 -2.421
C -0.411 -4.012 -2.428
H -0.967 -1.254 -0.304
H 0.773 -1.316 -0.484
H 0.910 2.952 0.031
H -0.871 2.929 -0.002
H -0.020 2.923 1.556
H 0.530 -0.988 -2.966
H -1.211 -0.923 -2.787
H -0.456 -5.073 -2.459
C 0.612 1.142 3.110
C 0.273 0.174 2.062
O 0.116 -0.940 1.885
H 1.446 1.764 2.799
H 0.873 0.552 3.985
H -0.258 1.758 3.327

Product (Å), at -7 kcal/mol:
C -0.733 -0.744 -1.336
C -0.525 0.594 -1.795
O -0.349 1.610 -2.224
O 0.228 1.463 0.712
C -0.071 2.745 1.297
C -0.685 -1.752 -2.518
C -0.900 -3.085 -1.980
C -1.091 -4.176 -1.512
H -1.695 -0.753 -0.816
H 0.065 -0.894 -0.584
H 0.842 3.283 1.533
H -0.631 3.288 0.544
H -0.681 2.627 2.189
H 0.284 -1.685 -3.012
H -1.454 -1.510 -3.251
H -1.255 -5.150 -1.118
C 1.588 1.008 2.702
C 1.023 0.589 1.385
O 1.231 -0.476 0.861
H 2.286 1.834 2.564
H 2.110 0.163 3.134
H 0.804 1.346 3.376

Changing bonds at start, saddle and product (Å; atoms numbered as listed): C2-O4 1.38, 1.48, 2.76; O4-C18 2.59, 1.82, 1.36


N[C@]1(C(=O)Cl)N[C@@H]1S → N/C(NC=S)=C(/O)Cl

Reactant (Å):
N 1.150 -1.022 0.591
C 0.444 0.097 0.087
C 1.018 0.773 -1.118
O 0.845 1.917 -1.396
Cl 1.927 -0.300 -2.184
N -0.130 0.984 1.072
C -1.056 0.304 0.175
S -2.082 -0.892 0.998
H 1.110 -1.803 -0.049
H 0.734 -1.301 1.469
H -0.017 1.953 0.788
H -1.530 0.891 -0.601
H -2.429 -1.560 -0.108

Transition state (Å), 31 kcal/mol above it:
N 1.412 -0.836 0.809
C 0.697 0.103 0.121
C 0.844 0.315 -1.306
O 0.497 1.241 -1.974
Cl 1.829 -1.002 -2.087
N -0.159 0.914 0.813
C -1.396 0.709 0.245
S -2.228 -0.785 0.624
H 1.912 -1.515 0.262
H 0.960 -1.190 1.635
H 0.120 1.704 1.371
H -1.956 1.538 -0.164
H -2.549 -1.157 -0.624

Product (Å), at -10 kcal/mol:
N 1.651 -0.402 0.935
C 0.596 -0.107 0.058
C 0.460 -0.562 -1.201
O -0.420 -0.123 -2.102
Cl 1.544 -1.781 -1.783
N -0.261 0.879 0.587
C -1.597 0.929 0.578
S -2.652 -0.132 -0.110
H 2.388 -0.909 0.469
H 1.344 -0.925 1.744
H 0.222 1.577 1.133
H -1.970 1.795 1.119
H -1.320 -0.198 -1.700

Changing bonds at start, saddle and product (Å; atoms numbered as listed): C2-C7 1.52, 2.18, 2.48; S8-H13 1.34, 1.34, 2.07; O4-H13 4.95, 4.11, 0.99


C[C@H]1CC[C@](C)(N)O1 → CC(=N)CCC(C)O

Reactant (Å):
C 1.021 -1.850 1.175
C 1.227 -0.612 0.323
C 0.754 -0.796 -1.121
C -0.670 -0.251 -1.068
C -0.536 0.918 -0.096
C -1.796 1.241 0.675
N -0.105 2.103 -0.806
O 0.439 0.459 0.859
H 1.234 -1.627 2.219
H -0.011 -2.194 1.101
H 1.682 -2.652 0.848
H 2.276 -0.312 0.365
H 1.364 -0.211 -1.810
H 0.804 -1.837 -1.437
H -1.344 -0.993 -0.641
H -1.061 0.066 -2.031
H -2.586 1.545 -0.008
H -2.116 0.372 1.244
H -1.606 2.057 1.372
H 0.749 1.918 -1.316
H 0.107 2.833 -0.138

Transition state (Å), 51 kcal/mol above it:
C 1.056 -1.761 1.135
C 1.389 -0.593 0.225
C 0.787 -0.726 -1.179
C -0.667 -0.287 -1.051
C -0.746 1.017 -0.302
C -1.908 1.215 0.616
N -0.049 2.061 -0.797
O 0.871 0.603 0.766
H 1.463 -1.584 2.128
H -0.023 -1.882 1.230
H 1.473 -2.690 0.743
H 2.477 -0.502 0.146
H 1.304 -0.057 -1.866
H 0.865 -1.741 -1.570
H -1.254 -1.041 -0.525
H -1.122 -0.131 -2.030
H -2.801 1.387 0.010
H -2.077 0.332 1.227
H -1.751 2.077 1.259
H 0.872 1.555 -0.124
H -0.329 2.921 -0.337

Product (Å), at 8 kcal/mol:
C 1.429 -2.055 1.006
C 1.672 -0.757 0.263
C 0.727 -0.565 -0.924
C -0.713 -0.231 -0.545
C -1.007 1.233 -0.347
C -2.460 1.583 -0.195
N -0.056 2.082 -0.309
O 1.559 0.292 1.209
H 2.097 -2.114 1.864
H 0.406 -2.108 1.376
H 1.615 -2.911 0.358
H 2.693 -0.779 -0.136
H 1.113 0.233 -1.559
H 0.745 -1.483 -1.514
H -1.004 -0.746 0.376
H -1.402 -0.595 -1.311
H -3.011 1.318 -1.097
H -2.895 1.013 0.627
H -2.593 2.644 0.003
H 1.330 1.098 0.726
H -0.418 3.023 -0.168

Bond lengths, start to saddle to product (Å; atoms in order): C5-O8 1.44, 1.98, 3.15; N7-H20 1.01, 1.25, 1.99; O8-H20 2.64, 1.30, 0.97